Ring closure (ring of 6), calculated (electronic energies, gas phase; closed-shell steps only)

barrier, reaction energy in kcal/mol
C=C=C=C(N)N=C=C | C=C1CC#CC(N)=N1 | 24.4 ± 0.6 | -5.4 ± 0.6
C=C/C(C)=C(\C#CO)OC | COC1=C=C(O)CC=C1C | 25.6 ± 0.4 | -16.6 ± 0.4
OC#CB(CF)N=C=CO | OC1=C=[B-](CF)[N+]#CC1O | 32.3 ± 0.7 | 24.2 ± 0.7
C=C/C=C(\N)C(=O)C(=O)N=C | C=C/C=C1\[NH2+]CN=C([O-])C1=O | 32.3 ± 0.8 | 30.4 ± 0.8
CC#C/C=C\[N+](=O)[O-] | CC1=C=CC=[N+]([O-])O1 | 35.9 ± 0.7 | 31.0 ± 0.6
CCN(/C=C\F)C(=O)N=O | CC[N+]1=CC(F)ON=C1[O-] | 36.7 ± 0.7 | -2.6 ± 0.7
C=C=C=CC=C | C1#CCCC=C1 | 46.4 ± 0.4 | 16.5 ± 0.2
C#C/C=C/[N+](=O)[O-] | [O-][N+]1=CC=C=CO1 | 89.4 ± 0.5 | 29.0 ± 0.5